Reactions found by calculation (electronic energies, gas phase; relative to separate molecules; products apart, ions in contact; closed-shell steps only)

O[C@@H]1CC[NH:3][C@H:2]1[NH2:1]>>OC(CC[NH2:3])[CH:2]=[NH:1]
broken N1–H4, C2–N3; formed N3–H4
activation energy 56.7 ± 0.5 kcal/mol, energy change 7.9 ± 0.5 kcal/mol

O[C@H]1CC[NH:3][C@@H:2]1[NH2:1]>>OC1CC[N:3]=[CH:2]1.[NH3:1]
broken N1–C2, N3–H4; formed N1–H4
activation energy 59.6 ± 0.5 kcal/mol, energy change 11.0 ± 0.5 kcal/mol

O[C@H:3]1CCN[C@@H:2]1[NH2:1]>>O[C:3]1=[CH:2]NCC1.[NH3:1]
broken N1–C2, C3–H4; formed N1–H4
activation energy 73.3 ± 0.5 kcal/mol, energy change 16.8 ± 0.5 kcal/mol

N[C@H:1]1NCC[C@@H:2]1[OH:3]>>N[C:1]1=[CH:2]CCN1.[OH2:3]
broken C1–H4, C2–O3; formed O3–H4
activation energy 75.2 ± 0.5 kcal/mol, energy change 6.4 ± 0.5 kcal/mol

N[C@H]1NC[CH2:1][C@@H:2]1[OH:3]>>NC1NC[CH:1]=[CH:2]1.[OH2:3]
broken C1–H4, C2–O3; formed O3–H4
activation energy 75.5 ± 0.5 kcal/mol, energy change 12.8 ± 0.5 kcal/mol

O[C@@H:3]1CCN[C@H:2]1[NH2:1]>>O[CH2:3]CCN[CH:2]=[NH:1]
broken N1–H4, C2–C3; formed C3–H4
activation energy 96.8 ± 0.5 kcal/mol, energy change 3.0 ± 0.5 kcal/mol

CSC[CH:2](/C(F)=[CH:1]/C)[CH2:3][CH3:4]>>CSC/[CH:2]=C(\F)[CH2:1]C.[CH2:3]=[CH2:4]
broken C2–C3, C4–H5; formed C1–H5
activation energy 62.5 ± 0.7 kcal/mol, energy change 27.0 ± 0.7 kcal/mol

C/C=[C:1](\[F:2])[CH:3](CC)CSC>>CC=[C:1]=[C:3](CC)CSC.[FH:2]
broken C1–F2, C3–H4; formed F2–H4
activation energy 74.4 ± 0.7 kcal/mol, energy change 24.1 ± 0.7 kcal/mol

C/C=C(\F)C(CC)[CH2:1][S:2][CH3:3]>>C/C=C(\F)C(CC)[CH3:1].[S:2]=[CH2:3]
broken C1–S2, C3–H4; formed C1–H4
activation energy 79.8 ± 2.1 kcal/mol, energy change 25.0 ± 0.7 kcal/mol

CCC(CS[CH3:3])/[C:2](F)=[CH:1]/C>>CC[C@@H]1CS[CH2:3][C@:2]1(F)[CH2:1]C
broken C3–H4; formed C1–H4, C2–C3
activation energy 94.1 ± 0.8 kcal/mol, energy change -20.1 ± 0.7 kcal/mol

CCC(CS[CH3:3])/[C:2](F)=[CH:1]/C>>CC[C@@H]1CS[CH2:3][C@@H:1](C)[C@@H:2]1F
broken C3–H4; formed C1–C3, C2–H4
activation energy 101.8 ± 0.7 kcal/mol, energy change -20.6 ± 0.7 kcal/mol

CO[C:2]([O-])([CH2:1][Br:3])[O:4]C>>CO[C:2](=O)[CH2:1][O:4]C.[Br-:3]
broken C1–Br3, C2–O4; formed C1–O4
activation energy 8.1 ± 0.7 kcal/mol, energy change -36.7 ± 0.6 kcal/mol

C[O:3][C:1]([O-])(CBr)O[CH3:2]>>C[OH:3].O=[C:1](CBr)O[CH2-:2]
broken C1–O3, C2–H4; formed H4–O3
activation energy 28.2 ± 0.6 kcal/mol, energy change 27.7 ± 0.6 kcal/mol

COC(OC)([CH2:1]Br)[O-:2]>>COC(OC)([CH-:1]Br)[OH:2]
broken C1–H3; formed O2–H3
activation energy 49.4 ± 0.6 kcal/mol, energy change 32.0 ± 0.6 kcal/mol

C[O:4][C:1]([O-])(CBr)[O:2][CH3:3]>>C[O:4][CH3:3].O=[C:1](CBr)[O-:2]
broken C1–O4, O2–C3; formed C3–O4
activation energy 60.7 ± 0.6 kcal/mol, energy change -20.6 ± 0.6 kcal/mol

CON(C)C=[NH:1].C[C@]1(O)[O:2][C@H:3]1F>>CON(C)/C=[N:1]/[CH:3](F)C(C)(O)[OH:2]
broken N1–H4, O2–C3; formed N1–C3, H4–O2
activation energy 49.8 ± 0.8 kcal/mol, energy change -34.2 ± 0.8 kcal/mol

CO[N:1](C)C=N.C[C@]1(O)[O:2][C@H:3]1F>>CO[N+:1](C)(C=N)[CH:3](F)C(C)(O)[O-:2]
broken O2–C3; formed N1–C3
activation energy 51.0 ± 0.8 kcal/mol, energy change 21.8 ± 0.9 kcal/mol

O/C=C/[C:3]1([CH2:2][BH2:1])C[CH2:4]1>>O/C=C/[C:3](C[CH2:4][BH2:1])=[CH2:2]
broken B1–C2, C3–C4; formed B1–C4
activation energy 12.4 ± 0.6 kcal/mol, energy change -11.5 ± 0.6 kcal/mol

O/[CH:3]=[CH:2]/C1(C[BH2:1])CC1>>O[CH2:3][CH:2]1C2(CC2)C[BH:1]1
broken B1–H4; formed B1–C2, C3–H4
activation energy 17.5 ± 0.6 kcal/mol, energy change 3.0 ± 0.6 kcal/mol

BC[C:1]1(/C=C/O)[CH2:2][CH2:3]1>>BC[CH:1](/C=C/O)[CH:2]=[CH2:3]
broken C1–C3, C2–H4; formed C1–H4
activation energy 60.2 ± 0.6 kcal/mol, energy change -4.1 ± 0.6 kcal/mol

C=CC(O)(F)[SH:1].CC(N)N[CH:3]=[CH2:2]>>C=C[C@@](O)(F)[S:1][CH2:2][CH2:3]N[C@H](C)N
broken S1–H4; formed S1–C2, H4–C3
activation energy 57.5 ± 0.9 kcal/mol, energy change -15.9 ± 0.8 kcal/mol